Isomers by computed energy, kcal/mol (gas phase, electronic energies; best shapes found; from a machine-learned potential, ±0.6 kcal/mol)

CCC(=N)C=C=C=O  0.0
C/C=C(\N)C#CC=O  3.8
CCC(=N)C#CC=O  4.0
CCC(=N)C1=CC1=O  10.3
CCC(N)=C=C=C=O  12.2
NC1(C#CC=O)CC1  15.5

C#CB1OCOC1C1CC1  0.0
C#CBOCOC=C1CC1  35.2
C#CBOCOC#CCC  37.6